Computed reactions, easiest found (gas phase, electronic energies; reactants and products apart; machine-learned potential)

product, reaction energy, barrier (kcal/mol)

Reactions of CC(C)C(O)(CBr)N(C)CO
CC(C)C(=O)CBr.CNCO	+8 ± 1	45 ± 1
C=O.CNC(O)(CBr)C(C)C	+16 ± 1	46 ± 1
CC(C)/C(O)=C/Br.CNCO	+15 ± 1	68 ± 1
CBr.CC(C)C(=O)N(C)CO	-5 ± 1	68 ± 1
Reactions of COC(O/C(F)=C(/C)Cl)[SiH2]O
COC[SiH](O)O/C(F)=C(/C)Cl	-41 ± 1	29 ± 1
CC(Cl)C(=O)F.CO/C=[SiH]/O	+21 ± 1	44 ± 1
CC(C)(Cl)C(=O)F.O=C[SiH2]O	-21 ± 1	64 ± 1
CO[C@@H]1O[C@](F)([C@H](C)Cl)[Si@@H]1O	-13 ± 1	64 ± 1
C=C=C(F)OC(OC)[SiH2]O.Cl	+37 ± 1	83 ± 1
Reactions of C#CC(C)CC.C[SiH2]C#CO
CCC(C)=C=C/C(=C/O)[SiH2]C	-42 ± 1	34 ± 1
C#CC(C)CC.C[SiH2]C=C=O	-31 ± 1	37 ± 1
CC[C@@H](C)/C=C/[Si@H](C)C#CO	-44 ± 1	52 ± 1
Reactions of N#CC(N)CC=S
C=CS.N#CC=N	+24 ± 1	38 ± 1
N#C[C@@H]1C[C@@H](S)N1	+7 ± 1	40 ± 1
N#CC(=[NH2+])CC[S-]	+40 ± 2	54 ± 1
N=CCC=S.[C-]#[NH+]	+39 ± 1	54 ± 1
N#CC1CCSN1	-6 ± 1	67 ± 1
NC1=C=NC(S)C1	+52 ± 1	78 ± 2
C=C=S.N=C=CN	+53 ± 1	79 ± 1
CC=S.N#CC=N	+22 ± 1	105 ± 1
Reactions of CCCNC#CC(=O)N=O
CCCNC(=C=C=O)N=O	-17 ± 2	17 ± 2
C=CC.N=C=CC(=O)N=O	+4 ± 2	47 ± 2
Reactions of CC1C=CPS1.C[C@@H]1C[C@H](S)O1
C[C@@H]1C[C@H](S[C@H]2C[C@@H](C)SP2)O1	-24 ± 1	52 ± 2